Ring opening: 15 computed examples (electronic energies, gas phase)

(reaction energy, barrier; kcal/mol)
C1=C=C2CCC=1CC2>>C=C1C#CC(=C)CC1  -55.0 ± 0.5  1.7 ± 0.3
O=C1N=NC2CB12>>C=[B-]1C=[N+]=NC1=O  -5.0 ± 0.6  2.1 ± 0.5
CC(=O)[C@]1(N)C(=O)[C@]1(C)Cl>>CC(=O)C(=[NH2+])/C([O-])=C(\C)Cl  -3.3 ± 2.1  6.0 ± 0.7
CNN=C=C1NN(N)O1>>CNN=C=C([O-])NN=[NH2+]  -40.2 ± 0.7  6.5 ± 2.1
OC1=C[C]SC1>>C=C(O)C=C=S  -16.1 ± 0.4  19.9 ± 0.4
C1CC2=C(S1)SC2>>C=C1CCSC1=S  -20.1 ± 0.5  22.1 ± 0.5
CCC1(C)OC(O)=C1OC>>CC/C(C)=C(\OC)C(=O)O  -39.6 ± 0.4  22.7 ± 0.4
CC1=C(ON=S)OC1>>C=C(C)C(=O)ON=S  -39.0 ± 0.6  23.3 ± 0.6
NC1=CC(F)[NH+]1[BH-]1CCC1>>NC(/C=C/F)=[NH+]/[BH-]1CCC1  -17.0 ± 0.7  26.2 ± 0.7
O=COC12CC=C1NC2>>C=CC1=C(OC=O)CN1  -32.8 ± 0.7  27.6 ± 0.7
C[C@H]1C=C[C@]1(C)OCN>>C/C=C/C=C(\C)OCN  -12.3 ± 0.7  31.5 ± 0.6
C[C@]1(F)N=C(F)[C@]1(C)P>>C/C(P)=C(F)\N=C(/C)F  -4.3 ± 0.6  34.0 ± 0.6
C#CC1(N)CC=C1O>>C#C/C(N)=C(\O)C=C  -13.9 ± 0.6  37.6 ± 0.6
Br/C=C1\OCS1>>C=[O+]/C([S-])=C\Br  +31.6 ± 0.5  38.0 ± 2.0
C=C[C@H]1N=C[C@@]1(C)C(=O)F>>C=C/C=N\C=C(/C)C(=O)F  -13.5 ± 0.7  40.3 ± 0.7